Computed reactions, easiest found (gas phase, electronic energies; relative to separate molecules; products apart, ions in contact; closed-shell steps only; from a machine-learned potential)

CC(=O)C(=N)Cl.CCB1NC1Cl

| product | barrier (kcal/mol) | reaction energy (kcal/mol) |
|---|---|---|
| CCB1N[C@H](Cl)[C@](C)(C(=N)Cl)O1 | 17.1 ± 0.9 | -82.3 ± 0.8 |
| CCB1C(Cl)N1N/C(Cl)=C(/C)O | 52.7 ± 0.8 | 17.3 ± 0.8 |

N[C@H]1[SiH2][C@@H]2[C@H](O)CNN12

| product | barrier (kcal/mol) | reaction energy (kcal/mol) |
|---|---|---|
| N/C=[N+]1/NC[C@@H](O)[C@H]1[SiH2-] | 32.6 ± 0.6 | 19.6 ± 0.6 |
| NC1[SiH2]CN1NCC=O | 81.6 ± 0.6 | 3.9 ± 0.6 |

CCC(N)(Br)CC#CO

| product | barrier (kcal/mol) | reaction energy (kcal/mol) |
|---|---|---|
| CCC(=[NH2+])CC#CO.[Br-] | 13.4 ± 0.6 | 0.7 ± 0.6 |
| Br.C/C=C(\N)CC#CO | 20.7 ± 0.6 | 21.9 ± 0.6 |
| C=C=CO.CCC(=N)Br | 55.5 ± 0.6 | 14.6 ± 0.6 |
| CCC(N)(Br)CC=C=O | 60.6 ± 0.6 | -30.4 ± 0.6 |

BrC1C=C(C2=CCC2)CO1

| product | barrier (kcal/mol) | reaction energy (kcal/mol) |
|---|---|---|
| Br.C1=C(c2ccoc2)CC1 | 24.8 ± 0.7 | 5.3 ± 0.7 |
| C=CC(=C)C1=CC(Br)OC1 | 35.7 ± 0.7 | -5.9 ± 0.7 |
| C=C(C1=CCC1)[C@H]1O[C@@H]1Br | 78.1 ± 2.1 | 25.0 ± 0.7 |
| BrC1C/C(=C2\C=CC2)CO1 | 84.8 ± 0.7 | 5.7 ± 0.7 |

CC(C)(Br)C(O)ON

| product | barrier (kcal/mol) | reaction energy (kcal/mol) |
|---|---|---|
| CC(C)(Br)C=O.NO | 50.6 ± 0.6 | 15.4 ± 0.6 |
| CC(C)(O)C(Br)ON | 51.4 ± 0.6 | 3.0 ± 0.6 |
| Br.C=C(C)C(O)ON | 53.5 ± 0.6 | 23.9 ± 0.6 |
| Br.CC(C)=C(O)ON | 54.4 ± 0.6 | 25.5 ± 0.6 |
| CC(C)(Br)C(O)[NH2+][O-] | 111.3 ± 0.6 | 13.2 ± 0.6 |

C=CC/N=N\P1CCC(F)=N1

| product | barrier (kcal/mol) | reaction energy (kcal/mol) |
|---|---|---|
| C=CCP1CCC(F)=N1.N#N | 21.2 ± 0.9 | -56.1 ± 0.8 |
| C=CC[NH+]1[N-]P2CC1C(F)=N2 | 53.5 ± 0.8 | 17.7 ± 0.8 |
| C#C.C=NNP1CCC(F)=N1 | 66.5 ± 0.8 | 24.5 ± 0.8 |

C/C(N)=C(\C)OCCl

| product | barrier (kcal/mol) | reaction energy (kcal/mol) |
|---|---|---|
| CC1=C(C)OCN1.Cl | 44.4 ± 0.6 | 5.3 ± 0.6 |
| C/C(N)=C(\C)Cl.C=O | 70.7 ± 0.6 | 11.9 ± 0.6 |
| CC(=N)C(C)(O)CCl | 73.2 ± 0.6 | -14.3 ± 0.6 |
| C=C=C(C)N.OCCl | 77.0 ± 0.6 | 32.9 ± 0.6 |

CC/N=C(/S)C(C)C

| product | barrier (kcal/mol) | reaction energy (kcal/mol) |
|---|---|---|
| CCNC(=S)C(C)C | 28.3 ± 0.6 | -14.8 ± 0.6 |

C#CC1(C)CN1.C/C(=C\F)CS

| product | barrier (kcal/mol) | reaction energy (kcal/mol) |
|---|---|---|
| C/C(=C\S)[C@H](F)/C=C/[C@@]1(C)CN1 | 35.1 ± 0.8 | -39.0 ± 0.8 |

CC1=C(F)C1C.CN(N)CBr

| product | barrier (kcal/mol) | reaction energy (kcal/mol) |
|---|---|---|
| C[C@@H]1[C@@](C)(CN(C)N)[C@@]1(F)Br | 23.3 ± 1.1 | -42.3 ± 0.8 |

C1CCSNC1.CCPC(C)=O

| product | barrier (kcal/mol) | reaction energy (kcal/mol) |
|---|---|---|
| CC(=O)N1CCCCS1.CCP | 49.4 ± 0.8 | -10.9 ± 0.8 |

C=CCC1=[NH+]C=CC1C(C)(C)C

| product | barrier (kcal/mol) | reaction energy (kcal/mol) |
|---|---|---|
| C=CCC1[NH+]=CC=C1C(C)(C)C | 22.6 ± 0.8 | -3.2 ± 0.8 |
| C=CCC1(C(C)(C)C)C=CC=[NH+]1 | 29.5 ± 0.8 | 2.1 ± 0.8 |
| C.C=CCC1=[NH+]C=CC1=C(C)C | 59.6 ± 0.8 | 7.0 ± 0.8 |